Lowest calculated barriers found (gas phase, no zero-point energy; reactants and products apart)

reaction, reaction energy, barrier (kcal/mol)
CCSC(=N)O >> CCSC(N)=O  -16 ± 1  32 ± 1
CCSC(=N)O >> CCS.N=C=O  +3 ± 1  46 ± 1
CCSC(=N)O >> C=C.NC(O)=S  +13 ± 1  53 ± 1
CCSC(=N)O >> CCNC(O)=S  -10 ± 1  78 ± 1
CCSC(=N)O >> NC1(O)CCS1  +9 ± 1  99 ± 1
C[C@H]1C[C@]1(C)P.ClCN1C=C1 >> CC1CC1(C)PC1[CH-][NH+]1CCl  -15 ± 1  34 ± 1
C[C@H]1C[C@]1(C)P.ClCN1C=C1 >> C[C@@]1(/C=C\NCCl)C[C@]1(C)P  -81 ± 1  48 ± 2
C[C@H]1C[C@]1(C)P.ClCN1C=C1 >> CC1C(C2[CH-][NH+]2CCl)C1(C)P  -16 ± 1  54 ± 1
C[C@H]1C[C@]1(C)P.ClCN1C=C1 >> CC1CC1(P)CC1[CH-][NH+]1CCl  -13 ± 1  58 ± 1
N/C=N/[C@]1(N)OCO[C@@H]1CO >> N=C(/N=C/N)C(CO)OCO  +7 ± 1  48 ± 1
N/C=N/[C@]1(N)OCO[C@@H]1CO >> N=CN[C@]1(N)OCO[C@@H]1CO  +3 ± 1  51 ± 1
N/C=N/[C@]1(N)OCO[C@@H]1CO >> C=O.N/C=N/C1(N)COCO1  +25 ± 1  104 ± 1
C/C(=C(\[O-])O)C(F)(F)F >> CC(C(=O)[O-])C(F)(F)F  -17 ± 1  29 ± 1